Calculated barriers (electronic energies, gas phase; relative to separate molecules; closed-shell steps only)

reaction, barrier (kcal/mol)
C=NCC(=O)OC>>COC12CN1CO2  59.3 ± 0.5
C=NCC(=O)OC>>C#N.C=C(O)OC  61.1 ± 0.5
C=NCC(=O)OC>>C=N/C=C(/O)OC  68.7 ± 0.5
C=NCC(=O)OC>>COC1C=NCO1  70.9 ± 0.5
C=NCC(=O)OC>>[CH]NCC(=O)OC  82.0 ± 0.5
C=NCC(=O)OC>>C=NCC=O.C=O  82.8 ± 0.5
C=NCC(=O)OC>>C=NC[C]O.C=O  107.4 ± 0.5
C/N=C\COC>>C=CNC.C=O  57.4 ± 0.4
C/N=C\COC>>C=CN=C.CO  67.9 ± 0.4
C/N=C\COC>>CN[C]COC  79.8 ± 0.4
C/N=C\COC>>C=C=NC.CO  82.4 ± 0.4
BSC(=O)C1=NC1>>O=C1S[BH2-][N+]2=C1C2  4.2 ± 0.5
BSC(=O)C1=NC1>>[BH2-]1OC(C2=NC2)=[S+]1  9.9 ± 0.5
BSC(=O)C1=NC1>>BSC(=O)C[N+]#[C-]  38.9 ± 0.5
BSC(=O)C1=NC1>>O=C1SBC2N=C12.[H][H]  39.5 ± 0.6
C=C1CC1=C=C(C)S>>C=C1C/C1=C\C(C)=S  43.2 ± 0.6
C=C1CC1=C=C(C)S>>C=CCC#CC(C)=S  47.6 ± 0.6
C=C1CC1=C=C(C)S>>C=C1CC1C1=C(C)S1  53.4 ± 2.1
C=C1CC1=C=C(C)S>>CC#CC1=C(CS)C1  53.6 ± 0.6
C=C1CC1=C=C(C)S>>C=C(C)C#CC(=C)S  60.8 ± 0.8
N#CCC1C=COC=C1>>C=C=NC1C=CC=CO1  48.2 ± 0.6
N#CCC1C=COC=C1>>C#C.N#CC/C=C/C=O  75.2 ± 0.6
N#CCC1C=COC=C1>>C#C.N#CC/C=C\C=O  75.5 ± 0.6
N#CCC1C=COC=C1>>N#C[C@@H]1[C@H]2C=COC[C@@H]12  86.6 ± 2.1
N#CCC1C=COC=C1>>C1=C[C@@H]2CC3=N[C@H](O1)[C@@H]32  94.4 ± 0.6
N#CCC1C=COC=C1>>[C]1CC2C=COC=C2N1  98.0 ± 0.6
N#CCC1C=COC=C1>>C=C/C(=C\C=O)CC#N  107.8 ± 0.6
CSC(F)SSP>>CSC(F)S.P=S  51.1 ± 0.5
CSC(F)SSP>>C[SH+]P[S-].FC=S  53.1 ± 0.5
CSC(F)SSP>>CF.PSSC=S  80.5 ± 0.6
C=C(C)OC(C)(F)CCCC>>CC(C)=O.CCC/C=C(\C)F  50.5 ± 0.8
C=C(C)OC(C)(F)CCCC>>C=C(F)CCCC.CC(C)=O  52.0 ± 0.8
C=C(C)OC(C)(F)CCCC>>C=C(C)O/C(C)=C\CCC.F  52.2 ± 0.8
C=C(C)OC(C)(F)CCCC>>C=C.C=C(C)OC(C)(F)CC  96.0 ± 2.1
C=C(C)OC(C)(F)CCCC>>C=C(C)C.CCCCC(=O)F  117.8 ± 0.8
C=C(C)OC(C)(F)CCCC>>C.C=C(C)O/C(F)=C\CCC  121.7 ± 0.8
C[C+]1CCCC1>>CC1[CH+]CCC1  19.1 ± 0.2
C[C+]1CCCC1>>CC1C[CH+]CC1  32.3 ± 0.2
C[C+]1CCCC1>>[CH+]1CCCCC1  34.3 ± 0.3
C[C+]1CCCC1>>CC1=C[CH+]CC1.[H][H]  46.8 ± 0.3
C/N=C\Br.NN>>Br.C/N=C\NN  16.4 ± 0.5
C=C/C=C\OC.C=NCBr>>COC1C=CCN(CBr)C1  27.5 ± 0.7
C=C/C=C\OC.C=NCBr>>C=C[C@@H](CN=C)[C@H](Br)OC  29.9 ± 0.8
C=C/C=C\OC.C=NCBr>>CO/C=C\CCC/N=C/Br  30.0 ± 0.7
C=C/C=C\OC.C=NCBr>>C=CC(C/N=C/Br)COC  37.6 ± 0.7
C=C/C=C\OC.C=NCBr>>C/C=C\C(/C=N\CBr)OC  46.0 ± 0.7
C=NCC1CC1.C=[N+](C)[O-]>>CN1CN(CC2CC2)CO1  14.1 ± 0.7
C=NCC1CC1.C=[N+](C)[O-]>>C=NC(CN(C)O)C1CC1  43.5 ± 0.7
CC(=O)OC1C=COC=C1>>CC(=O)OC1C=CC=CO1  29.5 ± 0.4
CC(=O)OC1C=COC=C1>>C=C(O)OC1C=COC=C1  73.4 ± 0.4
CC(=O)OC1C=COC=C1>>C=C1O[C@H]2C=COC[C@H]2O1  75.0 ± 0.5
CC(=O)OC1C=COC=C1>>C=C1O[C@@H]2C[C@@H](C=CO2)O1  76.4 ± 0.4
CC(=O)OC1C=COC=C1>>C=C=O.OC1C=COC=C1  77.6 ± 0.4